Calculated relative energies of isomers, kcal/mol (gas phase, no zero-point energy; best shapes found; machine-learned potential, ±0.3 kcal/mol)

CC=C=C(C=O)CC < CC#CC(C=O)CC < CC#C/C(=C/O)CC < C=C=C=C(CC)CO
0.0, 4.8, 8.7, 23.8